Computed barriers and reaction energies (gas phase, electronic energies; products apart; closed-shell steps only)

reactant: CCOC(=[S:1])[NH:2]OC
product: CCO/C([SH:1])=[N:2]\OC
bonds: broken N2–H3; formed S1–H3
barrier: 36.5 ± 0.6 kcal/mol
reaction energy: 10.2 ± 0.6 kcal/mol

reactant: CCOC(=[S:1])[NH:2][O:3][CH3:4]
product: CCOC([SH:1])=[NH:2].[O:3]=[CH2:4]
bonds: broken N2–O3, C4–H5; formed S1–H5
barrier: 43.2 ± 0.6 kcal/mol
reaction energy: -16.1 ± 0.6 kcal/mol

reactant: CONC([O:3][CH2:2][CH3:1])=[S:4]
product: CONC(=[O:3])[SH:4].[CH2:1]=[CH2:2]
bonds: broken C1–H5, C2–O3; formed S4–H5
barrier: 45.4 ± 0.6 kcal/mol
reaction energy: 16.7 ± 0.6 kcal/mol

reactant: CC[O:1][C:2](=S)[NH:3]OC
product: CC[OH:1].CO[N:3]=[C:2]=S
bonds: broken O1–C2, N3–H4; formed O1–H4
barrier: 52.1 ± 0.6 kcal/mol
reaction energy: 27.0 ± 0.6 kcal/mol

reactant: CN/[CH:4]=C(\O)[O:3][CH2:2][CH3:1]
product: CN[CH2:4]C(O)=[O:3].[CH2:1]=[CH2:2]
bonds: broken C1–H5, C2–O3; formed C4–H5
barrier: 39.9 ± 0.6 kcal/mol
reaction energy: -5.8 ± 0.6 kcal/mol

reactant: CC[O:1]/[C:2](=C/NC)[OH:3]
product: CC[OH:1].CNC=[C:2]=[O:3]
bonds: broken O1–C2, O3–H4; formed O1–H4
barrier: 48.3 ± 0.6 kcal/mol
reaction energy: 22.3 ± 0.6 kcal/mol

reactant: CCO/C(=C/[NH:2][CH3:3])[OH:1]
product: CCOC(C=[NH:2])=[O:1].[CH4:3]
bonds: broken O1–H4, N2–C3; formed C3–H4
barrier: 65.7 ± 0.6 kcal/mol
reaction energy: -14.2 ± 0.6 kcal/mol

reactant: COC(C)=C=[C:1]1N[CH2:2]1
product: COC(C)=C=[C-:1][NH+]=[CH2:2]
bonds: broken C1–C2
barrier: 39.5 ± 0.6 kcal/mol
reaction energy: 23.1 ± 0.6 kcal/mol

reactant: C[C:3](=C=[C:4]1CN1)[O:2][CH3:1]
product: C[C:3]#C[CH:4]1CN1.[CH2:1]=[O:2]
bonds: broken C1–H5, O2–C3; formed C4–H5
barrier: 46.7 ± 0.6 kcal/mol
reaction energy: 3.9 ± 0.6 kcal/mol

reactant: COC(C)=C=[C:1]1[CH2:2][NH:3]1
product: COC(C)=C=[CH:1][CH:2]=[NH:3]
bonds: broken C1–N3, C2–H4; formed C1–H4
barrier: 49.1 ± 0.6 kcal/mol
reaction energy: -28.1 ± 0.6 kcal/mol

reactant: COC(=C=[C:2]1C[NH:3]1)[CH3:1]
product: COC(C#[C:2]C[NH2:3])=[CH2:1]
bonds: broken C1–H4, C2–N3; formed N3–H4
barrier: 49.2 ± 0.6 kcal/mol
reaction energy: -19.2 ± 0.6 kcal/mol

reactant: C[O:1][C:2](C)=C=C1C[NH:3]1
product: C[C:2]#CC1=[N:3]C1.C[OH:1]
bonds: broken O1–C2, N3–H4; formed O1–H4
barrier: 56.7 ± 0.6 kcal/mol
reaction energy: 14.1 ± 0.6 kcal/mol

reactant: CC(=C=[C:3]1C[NH:4]1)[O:2][CH3:1]
product: CC(C#[C:3]C[NH:4][CH3:1])=[O:2]
bonds: broken C1–O2, C3–N4; formed C1–N4
barrier: 72.6 ± 2.1 kcal/mol
reaction energy: -33.1 ± 0.6 kcal/mol

reactant: C[C@H]1C[C@@H](N)[C@H](C)[C@@:1]1([CH3:2])[OH:3]
product: C[C@H]1C[C@@H](N)[C@H](C)[C:1]1=[CH2:2].[OH2:3]
bonds: broken C1–O3, C2–H4; formed O3–H4
barrier: 68.2 ± 0.7 kcal/mol
reaction energy: 12.3 ± 0.7 kcal/mol

reactant: C[C@H]1C[C@@H](N)[C@H](C)[C@@:1]1([CH3:2])[OH:3]
product: C[C@H]1C[C@@H](N)[C@H](C)[C:1]1=[O:3].[CH4:2]
bonds: broken C1–C2, O3–H4; formed C2–H4
barrier: 85.8 ± 0.8 kcal/mol
reaction energy: 3.1 ± 0.7 kcal/mol

reactant: C[C@@H]1[C@](C)(O)[C@@H](C)[C@H:2]([NH2:3])[CH2:1]1
product: CC([C@](C)(O)[C@@H](C)[CH:2]=[NH:3])[CH3:1]
bonds: broken C1–C2, N3–H4; formed C1–H4
barrier: 98.3 ± 0.7 kcal/mol
reaction energy: 11.6 ± 0.7 kcal/mol

reactant: C[C@H]1[C@H](N)C[C@H:1](C)[C@@:2]1(O)[CH3:3]
product: C[C@@H]([C@H](N)C[CH2:1]C)[C:2](O)=[CH2:3]
bonds: broken C1–C2, C3–H4; formed C1–H4
barrier: 104.8 ± 0.7 kcal/mol
reaction energy: 14.0 ± 0.7 kcal/mol